OCS with 14 partners: lowest computed barriers found (electronic energies, gas phase; relative to separate molecules; products apart, ions in contact; closed-shell steps only)

| partner | products | barrier (kJ/mol) | reaction energy (kJ/mol) |
|---|---|---|---|
| hydrogen chloride | C=S.Cl.O | 95 ± 1 | 65 ± 1 |
| N,N-dimethylvinylamine | CC(SCO)N(C)C | 90 ± 2 | -85 ± 2 |
| 2-methoxybutadiene | C=CC(C)(OC)OCS | 175 ± 3 | -64 ± 3 |
| imidazole | SCOC1NC=CN1 | 157 ± 2 | 45 ± 2 |
| vinyl alcohol | CC(O)SCO | 167 ± 2 | -105 ± 2 |
| formonitrile oxide | OCS/C=N\O | 82 ± 2 | -141 ± 2 |
| isoprene | CC(C)=CCSCO | 133 ± 2 | -88 ± 2 |
| trimethylphosphine | C.CP(C)OCS | 298 ± 2 | -46 ± 2 |
| ethanol | C=S.CCO.O | 88 ± 2 | 65 ± 2 |
| 1,3-butadiene | C/C=C\CSCO | 139 ± 2 | -90 ± 2 |
| hydrazine | NN.O=CS.[H][H] | 226 ± 2 | 83 ± 1 |
| hydroxyborane | OBOCS.[H][H] | 96 ± 1 | -109 ± 1 |
| ozone | O=[S+]CO.[O-]O | 52 ± 2 | -207 ± 9 |
| cyclopentadiene | SCOC1C=CCC1 | 197 ± 2 | -46 ± 2 |